Computed activation energies (electronic energies, gas phase; relative to separate molecules; closed-shell steps only; ±0.7 kcal/mol)

CC(C)(C)[CH:1]=N.C[P:2](C)[CH3:3]>>CC(C)(C)[C:1](=N)[P:2](C)C.[CH4:3]
broken C1–H4, P2–C3; formed C1–P2, H4–C3
Ea = 106.5 kcal/mol